Calculated relative energies of isomers, eV (gas phase, electronic energies; best shapes found; ±0.02 eV)

CC1(O)CNCC1=O < CNCC(=O)C(C)=O < CC(=O)CNCC=O < C=C(O)C(C)(O)C=N < C=NC/C(O)=C(\C)O < C[C@]12CNC[C@@]1(O)O2
0.00, 0.34, 0.39, 0.47, 0.85, 0.88